Calculated reactions and barriers (gas phase, no zero-point energy; relative to separate molecules; products apart, ions in contact; closed-shell steps only; machine-learned potential)

CSC=[C:1](F)F.PC[NH:2][Br:3]>>C/[S+]=C/[C:1](F)(F)[NH:2]CP.[Br-:3]
broken N2–Br3; formed C1–N2
reaction energy 1.7 ± 2.1 kcal/mol   barrier 30.4 ± 2.1 kcal/mol

FC(F)=CS[CH3:1].PC[NH:2][Br:3]>>FC(F)=C[S+]=[CH2:1].PC[NH2:2].[Br-:3]
broken C1–H4, N2–Br3; formed H4–N2
reaction energy 29.9 ± 2.1 kcal/mol   barrier 40.2 ± 2.1 kcal/mol

BrNC[PH2:3].CS[CH:1]=[C:2](F)F>>CS[CH2:1][C:2](F)(F)[PH:3]CNBr
broken P3–H4; formed C1–H4, C2–P3
reaction energy -29.1 ± 0.7 kcal/mol   barrier 51.3 ± 0.7 kcal/mol

---

C[CH:1]1CC/C(=[C:2](/F)Cl)[O:3][C:4]1=O>>C[C:1](CCC([CH:2](F)Cl)=[O:3])=[C:4]=O
broken C1–H5, O3–C4; formed C2–H5
reaction energy 15.4 ± 0.8 kcal/mol   barrier 66.8 ± 0.8 kcal/mol

C[CH:1]1CC/C(=C(/F)Cl)[O:2][C:3]1=O>>C[C:1](CC/C(=C(/F)Cl)[OH:2])=[C:3]=O
broken C1–H4, O2–C3; formed O2–H4
reaction energy 26.8 ± 0.8 kcal/mol   barrier 68.9 ± 0.8 kcal/mol

CC1C[CH2:1]/[C:2](=C(/F)Cl)[O:3]C1=O>>CC(C[CH:1]=[C:2]=C(F)Cl)C(=O)[OH:3]
broken C1–H4, C2–O3; formed O3–H4
reaction energy 19.1 ± 0.8 kcal/mol   barrier 91.7 ± 0.8 kcal/mol

---

COC(C)C(SC)=[C:2]=NN=[CH2:1]>>COC(C)/C(SC)=[C:2]1\N=N[CH2:1]1
formed C1–C2
reaction energy -2.5 ± 0.8 kcal/mol   barrier 38.1 ± 0.8 kcal/mol

C=NN=[C:1]=C(SC)[CH:2](C)[O:3][CH3:4]>>C=N/N=[CH:1]/C(SC)=[CH:2]/C.[O:3]=[CH2:4]
broken C2–O3, C4–H5; formed C1–H5
reaction energy -2.6 ± 0.8 kcal/mol   barrier 42.9 ± 0.8 kcal/mol

C=NN=[C:1]=C(SC)[CH:2](C)[O:3][CH3:4]>>C=N/N=[CH:1]\C(SC)=[CH:2]/C.[O:3]=[CH2:4]
broken C2–O3, C4–H5; formed C1–H5
reaction energy -0.3 ± 0.8 kcal/mol   barrier 47.0 ± 0.8 kcal/mol